Substituent effects on [R]C1C=C(C#N)C1 (ring opening), computed (gas phase, no zero-point energy; lowest routes found; ±0.6 kcal/mol)

R = 4-pyridyl: N#CC1=CC(c2ccncc2)C1 → C=C(C#N)/C=C/c1ccncc1

| R | barrier relative to R = H (kcal/mol) | reaction energy (kcal/mol) |
|---|---|---|
| amino | -12.7 | -15.6 |
| methylthio | -7.5 | -11.5 |
| vinyl | -6.5 | -14.4 |
| 4-pyridyl | -6.0 | -12.4 |
| methoxycarbonyl | -2.9 | -11.9 |
| methyl | -1.8 | -10.5 |
| chloromethyl | -0.6 | -9.0 |
| H | 0.0 | -9.2 |
(R = H: 35.6 kcal/mol)